Computed reactant, transition state and product (gas phase, electronic energies; ±1 kcal/mol)

N#CC(O)(CCN)c1ccc(Cl)cc1 → C=CC(O)(C#N)c1ccc(Cl)cc1.N (loss of ammonia)

Start (Å)
C 0.172 0.408 -0.712
O 0.767 0.083 -1.955
C 0.390 1.851 -0.445
N 0.521 2.988 -0.274
C -1.334 0.089 -0.718
C 0.859 -0.420 0.358
C 1.435 -1.641 0.025
C 1.997 -2.444 1.011
C 1.974 -2.017 2.331
Cl 2.669 -3.015 3.561
C 1.407 -0.799 2.679
C 0.850 -0.004 1.687
C -2.188 0.914 -1.676
N -2.631 2.162 -1.065
H 0.273 0.527 -2.649
H -1.391 -0.970 -0.975
H -1.729 0.214 0.290
H 1.455 -1.960 -1.006
H 2.450 -3.392 0.760
H 1.407 -0.478 3.710
H 0.417 0.952 1.956
H -3.079 0.332 -1.908
H -1.665 1.053 -2.635
H -1.867 2.814 -0.951
H -3.320 2.612 -1.650

Saddle point (Å), 60.9 kcal/mol above the start
C 0.297 0.369 -0.818
O 1.090 0.109 -1.993
C 0.404 1.826 -0.534
N 0.338 2.969 -0.357
C -1.173 0.069 -0.952
C 0.897 -0.447 0.313
C 1.262 -1.767 0.064
C 1.739 -2.575 1.087
C 1.862 -2.049 2.366
Cl 2.462 -3.048 3.646
C 1.517 -0.732 2.632
C 1.033 0.064 1.601
C -1.970 1.022 -1.819
N -2.600 1.879 -0.723
H 0.482 0.129 -2.737
H -1.333 -0.987 -1.154
H -2.166 1.025 -0.029
H 1.181 -2.159 -0.939
H 2.019 -3.601 0.899
H 1.631 -0.335 3.630
H 0.764 1.091 1.809
H -2.776 0.523 -2.350
H -1.438 1.681 -2.507
H -2.088 2.747 -0.582
H -3.597 2.058 -0.800

Product (Å), 10.7 kcal/mol from the start
C 0.273 0.001 -1.056
O 1.010 -0.171 -2.256
C 0.304 1.435 -0.679
N 0.321 2.557 -0.400
C -1.146 -0.477 -1.243
C 0.949 -0.816 0.036
C 1.801 -1.866 -0.288
C 2.362 -2.648 0.717
C 2.065 -2.366 2.042
Cl 2.764 -3.332 3.296
C 1.217 -1.319 2.381
C 0.659 -0.548 1.372
C -2.241 0.275 -1.148
N -2.685 3.669 -0.213
H 0.463 0.156 -2.974
H -1.203 -1.533 -1.481
H -2.956 3.919 0.731
H 2.036 -2.064 -1.322
H 3.029 -3.462 0.476
H 1.007 -1.110 3.418
H 0.002 0.272 1.630
H -3.212 -0.172 -1.311
H -2.222 1.328 -0.897
H -1.678 3.766 -0.261
H -3.082 4.372 -0.822

Bond lengths, start to saddle to product (Å; atoms in order): C5–H17 1.09, 1.66, 5.15; C13–N14 1.46, 1.53, 3.55; N14–H17 2.54, 1.18, 1.01